Computed reactions, easiest found (gas phase, electronic energies; products apart; from a machine-learned potential, ±0.6 kcal/mol)

**C[C@]1(Cl)CO[C@@](C)(Cl)C1**
  CC1=CC(C)(Cl)CO1.Cl   barrier 34.0 kcal/mol, ΔE 16.1 kcal/mol  (loss of hydrogen chloride)
  C=C1CC(C)(Cl)CO1.Cl   barrier 34.6 kcal/mol, ΔE 19.9 kcal/mol  (loss of hydrogen chloride)
  C=C1COC(C)(Cl)C1.Cl   barrier 57.1 kcal/mol, ΔE 19.6 kcal/mol  (loss of hydrogen chloride)
  CC1=CC(C)(Cl)OC1.Cl   barrier 57.6 kcal/mol, ΔE 16.4 kcal/mol  (loss of hydrogen chloride)
  CC1=COC(C)(Cl)C1.Cl   barrier 58.7 kcal/mol, ΔE 16.1 kcal/mol  (loss of hydrogen chloride)
  CC(=O)CC(C)(Cl)CCl   barrier 67.2 kcal/mol, ΔE -1.1 kcal/mol
  C[C@]1(Cl)C[C@@H](CCl)CO1   barrier 74.3 kcal/mol, ΔE 1.0 kcal/mol
**[BH3-]O/C(CCC=C)=[O+]\C**
  BOC(CCC=C)OC   barrier 16.2 kcal/mol, ΔE -20.8 kcal/mol  ([1,3] hydrogen shift)
  BO[C@]1(OC)CC[C@@H]1C   barrier 31.0 kcal/mol, ΔE -20.7 kcal/mol
  BOC1(OC)CCCC1   barrier 31.9 kcal/mol, ΔE -37.4 kcal/mol
  BOC(=O)CCC=C.C   barrier 54.5 kcal/mol, ΔE -30.6 kcal/mol  (loss of methane)